Loss of carbon monoxide, calculated barrier and reaction energy (electronic energies, gas phase; products apart; closed-shell steps only; machine-learned potential, ±0.6 kcal/mol)

barrier, reaction energy in kcal/mol
CN[SiH](SC)C(=O)Cl | CN[SiH](Cl)SC.[C-]#[O+] | 7 | -25
C/C(=C\N)C(C)C=C=O | C=C(C)/C(C)=C/N.[C-]#[O+] | 68 | -5
O=C=C1OCOCC1S | C1OC[C@@H]2S[C@@H]2O1.[C-]#[O+] | 45 | -10
C=C(CS)N1CC(N)C1=O | C/C(CS)=N\CC=N.[C-]#[O+] | 75 | +8
CC(=O)O/C(C=O)=N\O | CC(=O)O[C]NO.[C-]#[O+] | 68 | +34
COC(F)(C#N)C(=O)Br | COC1(F)N=C1Br.[C-]#[O+] | 60 | +34